Calculated relative energies of isomers, kcal/mol (electronic energies, gas phase; best shapes found; machine-learned potential)

C=C1CC(C#N)O1  0.0
C#CCC(O)C#N  6.4 ± 0.5
OC1=C=NC=CC1  33.0 ± 0.5

CC1SC(=O)C=C1CO  0.0
CC1SC(O)=C/C1=C/O  17.6 ± 0.6
C=C/C(=C\C(O)=S)CO  27.0 ± 0.6
CC(S)/C(C=C=O)=C/O  29.1 ± 0.6
CC(=S)C(C=C=O)CO  31.2 ± 0.6
C[C@@H]1S[C@]1(C=C=O)CO  31.2 ± 0.6

O=C1CCC2(CCC2)C1  0.0
C=CC(=O)CC1CCC1  18.3 ± 0.4
C=C/C(O)=C/C1CCC1  26.2 ± 0.4

CSC1COC(=O)CC(=O)C1  0.0
COC(=O)/C=C(O)/C=C/SC  4.6 ± 0.8
COC(=O)CC(=O)/C=C/SC  8.2 ± 0.8
COC(=O)CC(O)=C=CSC  32.2 ± 0.8
C=C(OC)OC(C=C=O)SC  50.0 ± 0.8
COC1(O)CC(=C=CSC)O1  61.0 ± 0.8